Calculated reactions, lowest barriers found (gas phase, electronic energies; reactants and products apart; closed-shell steps only)

product, reaction energy, barrier (kcal/mol)

Start: CCNC(C)(N)SN(C)S
CCNC(C)(N)[SH+]N(C)[S-]	38 ± 1	44 ± 1  ([1,3] hydrogen shift)
CC(=N)SN(C)S.CCN	14 ± 1	59 ± 1
CC/N=C(/C)SN(C)S.N	11 ± 1	65 ± 1  (loss of ammonia)


Start: C=CB(/C=C/O)CF
C=CB(CF)CC=O	-2 ± 1	58 ± 1  ([1,3] hydrogen shift)
C[C@@H]1B(CF)[C@H]1C=O	16 ± 1	68 ± 1
C#CB(C=C)CF.O	26 ± 1	76 ± 1  (loss of water)
C=CB(F)C/C=C/O	-39 ± 1	82 ± 1


Start: CC1(C)C=C(O)CCC1
CC1(C)CCCC(=O)C1	-10 ± 1	60 ± 1  ([1,3] hydrogen shift)
CC1(C)C=C=CCC1.O	58 ± 1	91 ± 1  (loss of water)
CCCC(C)(C)C=C=O	16 ± 1	92 ± 1
CC1(C)C=C(CO)CC1	9 ± 1	124 ± 1


Start: C=C1C/C1=N/C(C)C
C=CC(=C)N=C(C)C	-35 ± 1	47 ± 2


Start: C=COPO.NNC(=O)S
NNC(=S)OCCOPO	-12 ± 1	37 ± 1  (addition)
CC(OPO)O/C(S)=N\N	-7 ± 1	37 ± 1  (addition)
C=COP(O)OC(S)NN	-16 ± 1	48 ± 1  (addition)
N/N=C(/S)OCCOPO	3 ± 1	48 ± 1  (addition)
C=COPOC(=O)NN.S	-1 ± 1	50 ± 1


Start: COC[O+](C)Cc1cccs1
COC[O+]1CC2(C=CCS2)C1	20 ± 1	82 ± 1


Start: O=C[B-]1([NH2+]O/C=C/F)CS1
C=O.F/C=C/ONB1CS1	12 ± 1	64 ± 1  (loss of formaldehyde)


Start: COCNC(C)N
C/C=N/COC.N	13 ± 1	56 ± 1  (loss of ammonia)
C=NC(C)N.CO	16 ± 1	60 ± 1  (loss of methanol)
CC=N.COCN	16 ± 1	61 ± 1
C/C=N\COC.N	16 ± 1	65 ± 1  (loss of ammonia)


Start: CCOC(C)(OCO)N(C)P
C=O.CCOC(C)(O)N(C)P	15 ± 1	54 ± 1  (loss of formaldehyde)
C=C(OCC)OCO.CNP	23 ± 1	66 ± 1
C=C.CN(P)C(C)(O)OCO	17 ± 1	72 ± 1  (loss of ethylene)


Start: C=NC(C)(C/C=C(/C)O)OC
CO[C@@]1(C)C[C@@H](C(C)=O)CN1	-19 ± 1	24 ± 1
CC(=O)C1CN=C(C)C1.CO	-11 ± 1	36 ± 1  (loss of methanol)
C/N=C(/C)C/C=C(/C)O.C=O	17 ± 1	48 ± 1  (loss of formaldehyde)
C=C(O)[C@@H]1CN[C@](C)(OC)C1	-13 ± 1	64 ± 2
C/C(O)=C/CC1(C)NCCO1	-17 ± 1	75 ± 2
C=C=CCC(C)(N=C)OC.O	35 ± 1	88 ± 1  (loss of water)


Start: C=C1OC=C1O.CC(P)C1=[S+][BH2-]1
C=C1OC([S+]2[BH2-]C2C(C)P)C1=O	-44 ± 1	14 ± 1  (addition)


Start: C=CNCC(C)C=O
C=C(C)C=O.CC=N	11 ± 1	42 ± 1
CC1=COCCNC1	5 ± 1	58 ± 1
C=C/N=C/C(C)CO	3 ± 1	58 ± 1
C=C(C)C=O.C=CN	14 ± 1	61 ± 1
C=CC.N=CCC=O	18 ± 1	61 ± 1  (loss of propene)
C=CNC/C(C)=C\O	5 ± 1	73 ± 1  ([1,3] hydrogen shift)